Easiest reactions found, calculated (electronic energies, gas phase; reactants and products apart; closed-shell steps only)

reaction, reaction energy, barrier (kcal/mol)
CC1N=C1C(=O)F>>CC=[N+]=C=C([O-])F,4.0 ± 0.5,46.3 ± 0.5
CC1N=C1C(=O)F>>C[C@H]1N2C(=O)[C@]12F,16.1 ± 0.5,55.6 ± 0.5
CC1N=C1C(=O)F>>C=CN=C=C(O)F,22.2 ± 0.5,59.3 ± 0.6
CC1N=C1C(=O)F>>CC1=NC1=C=O.F,38.1 ± 0.5,88.8 ± 0.5
CCC1=C(N)N(C)C1>>C=C(CC)/C(N)=N/C,-23.1 ± 0.6,28.2 ± 0.6
CCC1=C(N)N(C)C1>>CCC1=C([NH-])[NH+](C)C1,25.6 ± 0.6,61.9 ± 0.6
CCC1=C(N)N(C)C1>>CCC1CN(C)C1=N,-16.4 ± 0.6,70.5 ± 0.6
C=C1CNO[C@H](F)[C@H]1S>>C[C@]12CNO[C@H](F)[C@H]1S2,-4.5 ± 0.6,53.7 ± 0.6
C=C1CNO[C@H](F)[C@H]1S>>C=C1CNOC=C1S.F,11.3 ± 0.7,55.9 ± 0.6
C=C1CNO[C@H](F)[C@H]1S>>C=C(C=N)[C@H](S)[C@H](O)F,-35.1 ± 0.6,58.4 ± 2.1
C=C1CNO[C@H](F)[C@H]1S>>C=C1[C@@H](N)O[C@H](F)[C@H]1S,-38.9 ± 0.6,77.0 ± 0.7
C=C1CNO[C@H](F)[C@H]1S>>C[C@@]12CN1O[C@H](F)[C@H]2S,12.0 ± 0.6,80.8 ± 0.7
C=NC(F)Cl.CC(N)=C=C=S>>CC(=N)C#CSCNC(F)Cl,-12.0 ± 0.8,4.8 ± 0.8
F[C@H]1[C@@H]2CCN1O2>>O=CCC/N=C/F,-49.2 ± 0.5,28.2 ± 2.1
F[C@H]1[C@@H]2CCN1O2>>ON1CC=CC1F,-20.0 ± 0.5,70.4 ± 0.5
C=NC(=O)CP(C)C(C)CC>>C=N/C(O)=C/P(C)C(C)CC,9.7 ± 0.8,66.0 ± 0.8
C=NC(=O)CP(C)C(C)CC>>CC[C@H](C)P(C)[C@H]1C(=O)N1C,25.1 ± 0.8,73.6 ± 0.8